Calculated reaction path (gas phase, electronic energies; ±0.6 kcal/mol)

Br/N=C\C=C\Cc1ccccc1 → BrN[C]/C=C/Cc1ccccc1 ([1,2] hydrogen shift)

Reactant (Å):
C 1.261 0.918 -0.582
C 1.649 0.774 -1.857
C 2.988 0.313 -2.174
N 3.563 0.081 -3.296
C -0.099 1.369 -0.156
C -0.797 0.311 0.668
C -1.266 -0.852 0.056
C -1.903 -1.835 0.802
C -2.072 -1.671 2.173
C -1.600 -0.521 2.792
C -0.966 0.465 2.041
Br 2.492 0.373 -4.835
H 1.960 0.670 0.213
H 0.977 1.002 -2.673
H 3.649 0.122 -1.329
H -0.009 2.281 0.438
H -0.695 1.611 -1.038
H -1.132 -0.984 -1.010
H -2.270 -2.728 0.314
H -2.570 -2.435 2.754
H -1.728 -0.386 3.857
H -0.606 1.363 2.525

Transition state (Å), 60.0 kcal/mol above it:
C 1.219 0.904 -0.487
C 1.656 0.790 -1.746
C 2.983 0.349 -2.078
N 3.680 0.137 -3.089
C -0.158 1.354 -0.120
C -0.870 0.300 0.696
C -1.338 -0.860 0.081
C -1.976 -1.846 0.825
C -2.146 -1.684 2.196
C -1.678 -0.532 2.818
C -1.042 0.454 2.069
Br 2.719 0.424 -5.101
H 1.885 0.639 0.327
H 1.053 1.030 -2.620
H 4.322 0.154 -2.092
H -0.086 2.271 0.467
H -0.720 1.583 -1.025
H -1.205 -0.991 -0.986
H -2.340 -2.738 0.335
H -2.643 -2.449 2.776
H -1.809 -0.399 3.882
H -0.686 1.353 2.555

Product (Å), at 20.2 kcal/mol:
C 1.216 0.933 -0.355
C 1.771 0.776 -1.563
C 3.134 0.370 -1.737
N 3.786 0.209 -2.747
C -0.203 1.349 -0.138
C -0.950 0.305 0.659
C -1.413 -0.853 0.035
C -2.062 -1.837 0.768
C -2.248 -1.680 2.138
C -1.788 -0.530 2.768
C -1.143 0.457 2.031
Br 3.007 0.518 -4.889
H 1.811 0.731 0.528
H 1.232 0.954 -2.494
H 4.731 -0.070 -2.935
H -0.216 2.295 0.409
H -0.687 1.517 -1.101
H -1.265 -0.980 -1.029
H -2.421 -2.729 0.273
H -2.750 -2.448 2.710
H -1.933 -0.399 3.831
H -0.789 1.355 2.523

Bond lengths, start to saddle to product (Å; atoms in order): C3–H15 1.09, 1.35, 2.04; N4–H15 1.97, 1.19, 1.00


C=C/C=N/CO → C=CC=N.C=O (loss of formaldehyde)

Reactant (Å):
C 2.218 -1.419 0.673
C 1.612 -0.411 0.040
C 0.188 -0.147 0.196
N -0.376 0.829 -0.398
C -1.791 1.014 -0.165
O -2.467 1.153 -1.389
H 1.665 -2.077 1.330
H 3.273 -1.609 0.550
H 2.153 0.255 -0.619
H -0.371 -0.828 0.848
H -1.907 1.909 0.452
H -2.253 0.164 0.344
H -1.968 1.784 -1.913

Transition state (Å), 46.5 kcal/mol above it:
C 2.196 -1.406 0.214
C 1.443 -0.403 -0.251
C 0.164 -0.080 0.344
N -0.560 0.889 -0.077
C -2.061 1.077 0.050
O -2.239 1.284 -1.275
H 1.867 -2.009 1.050
H 3.151 -1.645 -0.230
H 1.764 0.204 -1.088
H -0.192 -0.679 1.177
H -2.251 1.930 0.714
H -2.511 0.167 0.469
H -0.796 1.287 -1.148

Product (Å), at 15.4 kcal/mol:
C 2.491 -1.498 0.203
C 1.784 -0.456 -0.243
C 0.510 -0.073 0.361
N -0.247 0.888 -0.001
C -3.147 1.198 -0.112
O -3.588 1.294 -1.230
H 2.135 -2.092 1.034
H 3.431 -1.784 -0.247
H 2.137 0.140 -1.078
H 0.183 -0.678 1.206
H -2.851 2.077 0.475
H -3.023 0.223 0.380
H 0.156 1.380 -0.800

Bond lengths, start to saddle to product (Å; atoms in order): N4–C5 1.45, 1.52, 2.92; O6–H13 0.96, 1.45, 3.77; N4–H13 2.40, 1.17, 1.02